Calculated start, saddle point and product (electronic energies, gas phase; ±0.8 kcal/mol)

COC(O)(F)Cc1ccco1 → COC(=O)Cc1ccco1.F (loss of hydrogen fluoride)

20
reactant, positions in Å
C -0.962 -0.482 0.516
O -0.121 -1.301 1.232
O -2.160 -0.372 1.150
C -2.753 -1.612 1.533
C -0.421 0.921 0.286
F -1.160 -1.069 -0.732
C 0.832 0.944 -0.508
C 1.172 1.498 -1.695
C 2.546 1.160 -1.928
C 2.936 0.419 -0.866
O 1.906 0.276 0.019
H 0.769 -1.204 0.877
H -2.175 -2.087 2.321
H -2.834 -2.280 0.677
H -3.744 -1.361 1.897
H -0.274 1.373 1.266
H -1.182 1.488 -0.245
H 0.521 2.073 -2.329
H 3.156 1.433 -2.769
H 3.859 -0.056 -0.590

20
transition state, 32.5 kcal/mol above the reactant
C -0.953 -0.416 0.619
O -0.241 -1.499 0.602
O -2.130 -0.407 1.154
C -2.774 -1.691 1.311
C -0.366 0.958 0.467
F -1.197 -0.844 -1.280
C 0.936 0.993 -0.236
C 1.286 1.242 -1.521
C 2.711 1.125 -1.577
C 3.110 0.813 -0.321
O 2.042 0.732 0.516
H -0.382 -1.566 -0.466
H -2.234 -2.285 2.040
H -2.795 -2.188 0.347
H -3.773 -1.459 1.656
H -0.250 1.351 1.481
H -1.099 1.572 -0.047
H 0.606 1.454 -2.327
H 3.347 1.254 -2.434
H 4.070 0.622 0.124

20
product, -9.9 kcal/mol relative to the reactant
C -1.245 -0.377 0.368
O -1.457 -1.231 -0.469
O -1.421 -0.576 1.665
C -1.874 -1.888 2.034
C -0.738 1.011 0.059
F -1.329 -0.284 -2.894
C 0.710 0.976 -0.278
C 1.387 1.018 -1.453
C 2.776 0.927 -1.115
C 2.829 0.830 0.235
O 1.576 0.855 0.768
H -1.355 -0.714 -2.057
H -1.075 -2.610 1.888
H -2.732 -2.172 1.433
H -2.138 -1.814 3.083
H -0.909 1.659 0.915
H -1.286 1.381 -0.804
H 0.941 1.087 -2.429
H 3.616 0.936 -1.785
H 3.635 0.749 0.940

Bond lengths, start to saddle to product (Å; atoms in order): C1–F6 1.39, 1.96, 3.26; O2–H12 0.96, 1.08, 1.67; F6–H12 2.52, 1.36, 0.94